Calculated reactions, lowest barriers found (gas phase, no zero-point energy; products apart; closed-shell steps only)

**OC[C@H](O)C[C@@H]1CO1**

| product | barrier (kJ/mol) | reaction energy (kJ/mol) | kind |
|---|---|---|---|
| O=CCCC(O)CO | 258 ± 8 | -88 ± 1 |  |
| CC(=O)CC(O)CO | 263 ± 9 | -125 ± 1 |  |
| OC/C=C/C(O)CO | 266 ± 1 | -32 ± 1 |  |
| OC/C=C\C(O)CO | 286 ± 1 | -24 ± 1 |  |
| OC[C@H]1C[C@@]1(O)CO | 307 ± 1 | -19 ± 1 |  |
| O.O/C=C\CC1CO1 | 315 ± 1 | 41 ± 1 | loss of water |
| C=C(O)CC1CO1.O | 335 ± 1 | 34 ± 1 | loss of water |
| CC1CO1.O=CCO | 380 ± 1 | 68 ± 1 |  |
| CO.O=CCC1CO1 | 401 ± 1 | 88 ± 1 | loss of methanol |
| C=O.OCCC1CO1 | 462 ± 1 | 99 ± 1 | loss of formaldehyde |

* * *

**O=[N+]([O-])C[C@H](O)[C@H](O)Cc1ccccc1**

| product | barrier (kJ/mol) | reaction energy (kJ/mol) | kind |
|---|---|---|---|
| C=[N+]([O-])O[C@H](O)[C@H](O)Cc1ccccc1 | 320 ± 4 | 85 ± 4 | [1,3] shift of a group |

* * *

**NCC[C@H](O)[C@H](O)F**

| product | barrier (kJ/mol) | reaction energy (kJ/mol) | kind |
|---|---|---|---|
| F.NCCC(O)C=O | 193 ± 2 | 52 ± 2 | loss of hydrogen fluoride |
| F.NCC/C(O)=C\O | 267 ± 2 | 81 ± 2 | loss of hydrogen fluoride |
| C=C[C@H](O)[C@H](O)F.N | 278 ± 2 | 67 ± 2 | loss of ammonia |
| NCC[CH-][OH2+].O=CF | 319 ± 2 | 375 ± 2 |  |
| NC/C=C/C(O)F.O | 321 ± 2 | 70 ± 2 | loss of water |
| NCC/C=C(\O)F.O | 352 ± 2 | 47 ± 2 | loss of water |